Calculated start, saddle point and product (gas phase, electronic energies; ±0.02 eV)

C=C=CC(S)NC → C=C=CC([S-])[NH2+]C ([1,3] hydrogen shift)

Start (Å)
C -1.3 -2.6 -0.2
C -0.3 -1.9 -0.5
C 0.7 -1.1 -0.8
C 0.8 0.3 -0.3
S 1.1 1.5 -1.7
N -0.3 0.7 0.5
C 0.0 1.9 1.3
H -2.2 -2.7 -0.8
H -1.2 -3.3 0.7
H 1.5 -1.4 -1.5
H 1.8 0.4 0.2
H -0.1 1.2 -2.3
H -0.6 -0.0 1.1
H 0.9 1.8 1.9
H 0.2 2.8 0.7
H -0.8 2.1 2.0

Saddle point (Å), 1.18 eV above the start
C -1.0 -2.7 0.0
C -0.0 -1.9 -0.4
C 0.9 -1.1 -0.8
C 0.9 0.4 -0.5
S 0.9 1.4 -2.0
N -0.3 0.8 0.1
C -0.1 1.8 1.2
H -1.9 -2.8 -0.6
H -1.0 -3.2 0.9
H 1.7 -1.5 -1.4
H 1.8 0.6 0.1
H -0.5 1.4 -1.1
H -0.9 0.1 0.4
H 0.4 1.4 2.0
H 0.4 2.7 0.7
H -1.1 2.2 1.5

Product (Å), 0.68 eV from the start
C -1.1 -2.6 -0.1
C -0.1 -1.9 -0.5
C 0.9 -1.1 -0.9
C 1.0 0.3 -0.5
S 1.2 1.4 -1.9
N -0.3 0.7 0.2
C -0.1 2.0 1.0
H -2.1 -2.6 -0.7
H -1.1 -3.2 0.8
H 1.6 -1.5 -1.6
H 1.8 0.4 0.3
H -0.9 0.9 -0.6
H -0.6 -0.0 0.8
H 0.6 1.7 1.9
H 0.4 2.7 0.4
H -1.1 2.3 1.4

Changing bonds at start, saddle and product (Å; atoms numbered as listed): S5–H12 1.34, 1.66, 2.55; N6–H12 2.83, 1.31, 1.02


COCC1(C)C=NC=C=N1 → C#C/N=C(\C)COC.C#N (retro-[4+2] cycloaddition)

Start (Å)
C 0.2 2.5 -1.9
O 0.5 1.6 -0.9
C -0.5 0.7 -0.7
C -0.0 -0.4 0.3
C 0.4 0.2 1.6
C -1.2 -1.4 0.6
N -1.0 -2.6 0.9
C 0.3 -3.1 1.0
C 1.1 -2.3 0.3
N 0.9 -1.3 -0.4
H -0.7 3.1 -1.7
H 1.0 3.2 -2.0
H 0.1 2.0 -2.9
H -1.4 1.1 -0.3
H -0.7 0.2 -1.7
H 1.3 0.9 1.4
H -0.4 0.8 2.0
H 0.8 -0.5 2.3
H -2.2 -1.0 0.7
H 0.6 -3.9 1.6

Saddle point (Å), 1.43 eV above the start
C 0.1 2.8 -1.8
O 0.6 1.8 -0.9
C -0.3 0.7 -0.9
C 0.2 -0.3 0.1
C 0.6 0.2 1.5
C -1.6 -1.6 0.8
N -1.3 -2.7 1.2
C 0.5 -3.2 1.1
C 1.1 -2.4 0.3
N 0.7 -1.4 -0.4
H -0.8 3.1 -1.5
H 0.9 3.6 -1.8
H 0.1 2.3 -2.8
H -1.3 1.0 -0.5
H -0.4 0.2 -1.9
H 1.4 0.8 1.4
H -0.3 0.8 1.9
H 0.8 -0.7 2.1
H -2.3 -0.9 0.6
H 0.6 -4.1 1.8

Product (Å), -0.33 eV from the start
C -0.1 3.0 -0.9
O 0.6 1.9 -0.4
C -0.2 0.7 -0.5
C 0.5 -0.4 0.2
C 1.2 -0.1 1.5
C -2.8 -1.4 -0.7
N -3.8 -0.8 -0.5
C 1.2 -3.7 0.8
C 0.8 -2.7 0.4
N 0.3 -1.6 -0.3
H -1.1 3.2 -0.5
H 0.6 3.9 -0.8
H -0.2 2.9 -2.0
H -1.2 0.9 -0.0
H -0.4 0.5 -1.5
H 2.0 0.6 1.2
H 0.6 0.5 2.2
H 1.6 -1.0 1.9
H -1.9 -1.9 -0.9
H 1.5 -4.6 1.2

Changing bonds at start, saddle and product (Å; atoms numbered as listed): C4–C6 1.57, 2.28, 3.58; N7–C8 1.45, 1.85, 5.94


C=CON=C=C=CC → C/C=C(/C#N)CC=O ([3,3] sigmatropic shift)

Start (Å)
C -2.0 1.2 -2.0
C -1.2 1.5 -1.1
O -0.1 2.4 -1.4
N 1.1 2.2 -0.7
C 1.2 1.1 -0.0
C 1.4 0.1 0.7
C 1.7 -1.0 1.4
C 0.7 -2.1 1.5
H -2.9 0.6 -1.7
H -1.9 1.4 -3.0
H -1.3 1.3 -0.0
H 2.6 -1.1 1.9
H 1.1 -3.0 1.2
H -0.2 -1.9 1.0
H 0.4 -2.3 2.6

Saddle point (Å), 0.25 eV above the start
C -1.4 0.7 -0.9
C -1.2 2.0 -0.4
O -0.3 2.8 -1.0
N 1.2 2.6 -0.3
C 1.3 1.4 0.0
C 1.2 0.1 0.3
C 1.4 -1.1 0.7
C 0.4 -2.2 0.6
H -2.2 0.1 -0.4
H -0.9 0.4 -1.7
H -1.7 2.4 0.4
H 2.4 -1.4 1.2
H 0.8 -3.0 0.0
H -0.6 -1.8 0.2
H 0.2 -2.6 1.6

Product (Å), -3.88 eV from the start
C -0.3 0.6 -1.0
C -1.0 1.8 -0.7
O -1.6 2.5 -1.5
N 2.7 1.9 0.2
C 1.8 1.1 0.2
C 0.7 0.2 0.0
C 0.7 -0.9 0.8
C -0.4 -1.9 0.8
H -1.0 -0.2 -1.2
H 0.2 0.8 -2.0
H -1.0 2.1 0.4
H 1.5 -1.0 1.5
H 0.1 -2.9 0.6
H -1.2 -1.7 0.2
H -0.8 -2.0 1.8

Changing bonds at start, saddle and product (Å; atoms numbered as listed): O3–N4 1.42, 1.67, 4.70; C1–C6 4.52, 2.97, 1.50